Loss of isocyanic acid, calculated barrier and reaction energy (gas phase, electronic energies; products apart; closed-shell steps only; machine-learned potential, ±3 kJ/mol)

(barrier, reaction energy; kJ/mol)
NC(=O)C(CO)CCC[SiH3] | N=C=O.OCCCCC[SiH3] | 381 | 78
CC(C)SC(=N)O | CC(C)S.N=C=O | 191 | 13
C=C(Cl)C(C)(O)OC#N | C=C(Cl)C(C)=O.N=C=O | 77 | -65
C=C(Cl)C(C)(O)OC#N | C=C(O)C(=C)Cl.N=C=O | 132 | -23